Substituent effects on [R]CC(=O)SC with methanethiol, computed (gas phase, no zero-point energy; reactants and products apart; closed-shell steps only; lowest routes found; ±0.6 kcal/mol)

R = isopropyl: CS.CSC(=O)CC(C)C → CC(C)CC(=O)CS.CS

R,barrier / kcal/mol,reaction energy / kcal/mol
mercapto,67.1,8.2
chloromethyl,69.5,7.6
ethyl,69.6,7.7
methoxy,65.8,7.8
isopropyl,71.3,7.9
dimethylamino,72.0,7.9
silyl,70.5,7.8
cyano,71.4,6.7